Computed reactions, easiest found (electronic energies, gas phase; products apart; machine-learned potential)

reactant: C/C(F)=C1/NC1N
product: C/C(F)=C(/[NH-])C=[NH2+]
barrier: 24.5 ± 2.1 kcal/mol
reaction energy: 1.2 ± 0.5 kcal/mol

reactant: C/C(F)=C1/NC1N
product: C/C(F)=C1/[N-]C1[NH3+]
barrier: 52.0 ± 0.5 kcal/mol
reaction energy: 41.0 ± 0.5 kcal/mol

reactant: C/C(F)=C1/NC1N
product: C=C=C1NC1N.F
barrier: 73.6 ± 0.5 kcal/mol
reaction energy: 27.4 ± 0.5 kcal/mol